Calculated reactions, lowest barriers found (gas phase, electronic energies; products apart; from a machine-learned potential)

reaction, barrier, reaction energy (kJ/mol)
CCC(C)/N=C(/N)C#CF>>CC/C(C)=N/C(N)=C=CF  107 ± 3  -53 ± 3
CCC(C)/N=C(/N)C#CF>>CCC(C)NC(=N)C#CF  196 ± 3  1 ± 3
CCC(C)/N=C(/N)C#CF>>C[C@@H]1[C@H](C)N1C(N)=C=CF  218 ± 9  15 ± 3
CCC(C)/N=C(/N)C#CF>>C/C=N/C(N)=C=C(F)CC  264 ± 3  -62 ± 3
CCC(C)/N=C(/N)C#CF>>C/C=N/C(N)C#CF.C=C  283 ± 3  165 ± 3
CCC(C)/N=C(/N)C#CF>>CC1CCC(F)=C=C(N)N1  304 ± 3  -88 ± 3
O=C1[C@@H]2[C@H](OCO)N12>>O=C=N/C=C\OCO  100 ± 3  -187 ± 2
O=C1[C@@H]2[C@H](OCO)N12>>[O-]C1=N[C@H]2OC[OH+][C@@H]12  101 ± 2  75 ± 2
O=C1[C@@H]2[C@H](OCO)N12>>O=C=C/N=C/OCO  103 ± 2  -101 ± 3
O=C1[C@@H]2[C@H](OCO)N12>>O=C(OCO)C1C=N1  162 ± 2  -104 ± 3